Computed activation energies (gas phase, no zero-point energy; ±0.6 kcal/mol)

**CC1=CNC(F)CS1**
1. CC1=CN=CCS1.F; barrier 41.9 kcal/mol
2. CC1=CNC=CS1.F; barrier 47.4 kcal/mol
3. CC1=C[N-]C(F)C[SH+]1; barrier 58.1 kcal/mol
4. C[C@@H]1[C]N[C@H](F)CS1; barrier 61.4 kcal/mol
5. CC1C=NC=CS1.F; barrier 74.4 kcal/mol
6. CC1=C[NH2+]C(F)[CH-]S1; barrier 78.2 kcal/mol
7. CC(=S)/C=N\C(C)F; barrier 83.9 kcal/mol
8. CC(C=N)S/C=C/F; barrier 86.7 kcal/mol
9. CS/C(C)=C\N=C/F; barrier 105.0 kcal/mol
10. CS/C(C)=C\N=C\F; barrier 107.0 kcal/mol